Computed reactant, transition state and product (electronic energies, gas phase; ±0.7 kcal/mol)

C/C=C(\NC)OCNC → C=NC.CCC(=O)NC

Reactant (Å):
C 0.5 1.6 2.2
C -0.3 0.8 1.3
C 0.0 -0.4 0.8
N 1.3 -1.0 0.9
C 2.4 -0.2 0.4
O -0.9 -1.2 0.1
C -0.6 -1.3 -1.3
N -1.0 -0.1 -2.0
C -2.4 0.3 -1.9
H 1.0 2.4 1.7
H -0.2 2.0 3.0
H 1.2 0.9 2.7
H -1.3 1.1 1.0
H 1.3 -1.9 0.7
H 2.3 0.0 -0.7
H 3.3 -0.8 0.5
H 2.6 0.7 0.9
H -1.2 -2.1 -1.7
H 0.4 -1.5 -1.5
H -0.4 0.7 -1.7
H -2.5 1.2 -2.5
H -2.7 0.4 -0.9
H -3.0 -0.5 -2.4

Transition state (Å), 29.0 kcal/mol above it:
C 0.5 1.9 1.4
C -0.3 0.7 0.9
C 0.1 -0.7 0.9
N 1.5 -1.0 1.0
C 2.5 -0.2 0.4
O -0.7 -1.6 0.7
C -0.8 -1.4 -1.4
N -1.0 -0.1 -1.6
C -2.4 0.3 -1.6
H 1.1 2.3 0.7
H -0.2 2.6 1.7
H 1.1 1.6 2.3
H -1.4 0.7 1.0
H 1.6 -2.0 0.9
H 2.2 0.3 -0.5
H 3.4 -0.8 0.2
H 2.8 0.6 1.1
H -1.6 -2.1 -1.5
H 0.2 -1.8 -1.4
H -0.4 0.4 -0.7
H -2.4 1.4 -1.4
H -3.0 -0.3 -0.9
H -2.7 0.2 -2.6

Product (Å), at -15.8 kcal/mol:
C 0.4 1.5 2.3
C -0.2 0.7 1.2
C 0.5 -0.6 1.1
N 1.7 -0.7 0.5
C 2.2 0.3 -0.5
O 0.1 -1.6 1.7
C -1.2 -1.8 -1.3
N -1.0 -0.6 -1.8
C -2.1 0.2 -2.1
H 1.4 1.7 2.2
H -0.1 2.5 2.4
H 0.2 1.0 3.3
H -1.2 0.5 1.3
H 2.1 -1.6 0.4
H 1.5 0.4 -1.4
H 3.2 -0.1 -0.9
H 2.3 1.2 -0.0
H -2.3 -2.1 -1.2
H -0.4 -2.4 -1.0
H -0.0 1.2 0.2
H -2.1 1.1 -1.5
H -3.1 -0.3 -2.0
H -2.0 0.5 -3.2

Bond lengths, start to saddle to product (Å; atoms in order): O6–C7 1.44, 2.14, 3.34; N8–H20 1.01, 1.17, 2.85; C2–H20 3.03, 1.61, 1.09


NCC1=C(N)C(Cl)(CN)CN1 → NCC1=C(N)C(Cl)(CN)NC1 ([1,3] shift of a group)

Reactant (Å):
N -3.0 0.5 -1.5
C -2.6 -0.2 -0.3
C -1.2 0.2 0.0
C -0.1 -0.6 0.3
N -0.1 -2.0 0.4
C 1.0 0.3 0.6
Cl 1.2 0.4 2.5
C 2.4 -0.1 0.0
N 2.8 -1.4 0.6
C 0.6 1.7 0.1
N -0.9 1.6 0.1
H -2.6 0.1 -2.4
H -4.0 0.4 -1.7
H -2.6 -1.3 -0.4
H -3.2 0.1 0.5
H 0.8 -2.3 0.5
H -0.6 -2.3 1.3
H 2.3 -0.2 -1.0
H 3.1 0.7 0.2
H 3.0 -1.3 1.5
H 3.7 -1.6 0.1
H 0.9 1.8 -0.9
H 0.9 2.5 0.7
H -1.4 2.1 -0.6

Transition state (Å), 8.1 kcal/mol above it:
N -3.3 0.7 -1.1
C -2.5 -0.2 -0.3
C -1.1 0.2 -0.2
C -0.0 -0.6 0.0
N -0.1 -2.0 0.2
C 1.1 0.2 0.2
Cl 1.2 0.6 2.5
C 2.5 -0.2 0.1
N 2.8 -1.4 0.8
C 0.7 1.6 -0.3
N -0.8 1.5 -0.3
H -3.2 0.6 -2.1
H -4.3 0.7 -0.9
H -2.5 -1.3 -0.8
H -2.9 -0.3 0.7
H 0.9 -2.3 0.4
H -0.6 -2.2 1.0
H 2.8 -0.3 -1.0
H 3.2 0.7 0.4
H 2.6 -1.2 1.8
H 3.8 -1.7 0.7
H 1.0 1.8 -1.3
H 1.0 2.4 0.4
H -1.4 2.2 -0.6

Product (Å), at -4.7 kcal/mol:
N -3.4 0.7 -0.4
C -2.4 -0.3 -0.4
C -1.1 0.2 0.0
C 0.2 -0.6 0.1
N 0.1 -1.9 0.5
C 1.2 0.2 -0.2
Cl -1.4 0.6 2.0
C 2.7 -0.2 -0.2
N 2.9 -1.2 0.9
C 0.8 1.5 -0.6
N -0.6 1.4 -0.6
H -4.2 0.4 -0.9
H -3.6 0.9 0.5
H -2.2 -0.7 -1.5
H -2.6 -1.2 0.2
H 1.0 -2.3 0.7
H -0.6 -2.1 1.2
H 3.0 -0.7 -1.1
H 3.3 0.7 -0.1
H 2.8 -0.8 1.8
H 3.9 -1.5 0.8
H 1.2 1.9 -1.5
H 1.1 2.3 0.2
H -1.3 2.2 -0.7

Changing bonds at start, saddle and product (Å; atoms numbered as listed): C6–Cl7 1.85, 2.41, 3.51; C3–Cl7 3.45, 3.59, 2.05